Isomers by computed energy, kJ/mol (electronic energies, gas phase; best shapes found; machine-learned potential, ±3 kJ/mol)

N[C@H]1CCC[C@@H]1Cl  0
CCCC(Cl)C=N  51
N=CCCCCCl  51

Cc1cc(CCO)no1  0
CC(=O)/C=C1\NC1CO  85
C[C@H]1ON=C2CCO[C@@H]21  106
C=C=C/C(CCO)=N\O  190
CC12CC(=NO1)CCO2  195